Loss of formaldehyde: 14 computed examples (gas phase, no zero-point energy; products apart; closed-shell steps only; from a machine-learned potential)

(reaction energy; kJ/mol)
- C=C(Cl)C(C)(CC)OC → C=O.CC/C(C)=C(\C)Cl: 33 ± 3
- OC[C@@H]1C2=CCC[C@H]21 → C1=CCCC=C1.C=O: -120 ± 1
- N=C(SCO)C(CO)CS → C=O.NC(=S)C(CO)CS: 34 ± 3
- C/C(S)=C(/N)C(C)CO → C=O.CC/C(N)=C(\C)S: 86 ± 3
- C#CCOC(=N)OCO → C#CCOC(=N)O.C=O: 74 ± 3
- N=C(SCO)C(CO)CS → C=O.N=C(S)C(CO)CS: 100 ± 3
- COC(CO)N(C)O → C=O.COCN(C)O: 95 ± 2
- C=CC(C)(O)C#CCOC → C=C=CC(C)(O)C=C.C=O: 30 ± 2
- O=C1CC1CCO → C=O.CC1CC1=O: 78 ± 1
- O=C1CC1CO → C=O.CC=C=O: -3 ± 1
- C=C=C(OC)/C(F)=C/N → C=C=C=C(F)CN.C=O: 107 ± 3
- C=C=NC(=N)OC → C=CN=C=N.C=O: 50 ± 2
- OCC1CCOCC1 → C1CCOCC1.C=O: 84 ± 1
- C=NCC(Cl)(CN)C(=C)CO → C=CC(Cl)(CN)CN=C.C=O: 91 ± 3